[1,3] hydrogen shift, calculated barrier and reaction energy (gas phase, electronic energies; closed-shell steps only; machine-learned potential)

barrier, reaction energy in kcal/mol
C=CC(F)(S)N=O>>C=CC(F)([S-])[NH+]=O  23.0 ± 0.5  11.3 ± 0.5
C=CC(N)=C=C(C)S>>C=C/C(N)=C/C(C)=S  37.0 ± 0.6  -29.3 ± 0.6
CCC/C(Br)=C(/N)O>>CCC/C(Br)=C(/[NH3+])[O-]  38.4 ± 0.6  20.5 ± 0.6
NSC1(S)C[SiH2]1>>N[SH+]C1([S-])C[SiH2]1  41.4 ± 0.4  34.3 ± 0.4
C=C(N)NS[C@@H]1O[C@]1(C)Cl>>C/C(N)=N/S[C@@H]1O[C@]1(C)Cl  49.0 ± 0.7  -14.3 ± 0.7
O=Cc1cc(=O)[nH]o1>>O=Cc1cc(O)no1  49.6 ± 0.6  -6.6 ± 0.6
C=C1CCCCC1(C)C(N)=O>>C=C1CCCCC1(C)C(=N)O  51.1 ± 0.8  14.1 ± 0.8
NC=C=C([SiH3])OC1CCOC1>>N=C/C=C(/[SiH3])OC1CCOC1  53.6 ± 0.8  -13.4 ± 0.8
CC/C(N)=C(/CC)PC>>CC/C(=P\C)C(N)CC  57.3 ± 0.6  6.7 ± 0.6
CC[SiH2]CN>>CC[SiH-]C[NH3+]  58.7 ± 0.3  53.3 ± 0.3
C=CC(NC(=C)P)C(C)C>>C=CC(/N=C(/C)P)C(C)C  59.9 ± 0.7  -4.2 ± 0.7
C=NCC([SiH3])N1CC=C1O>>C=NCC([SiH3])N1CCC1=O  61.4 ± 0.7  -29.8 ± 0.7
C[C@@H]1O[C@H](C)C(NO)=C[C@@H]1C>>C[C@@H]1O[C@H](C)/C(=N\O)C[C@@H]1C  61.9 ± 0.8  -11.5 ± 0.8
COCC(C=O)C(C)=O>>COC/C(=C/O)C(C)=O  62.4 ± 0.4  -5.0 ± 0.4
NOCC(=O)C[SiH3]>>NOC/C(O)=C/[SiH3]  62.7 ± 0.5  8.4 ± 0.5
C[C@@H]1C=C(O)[C@@](C)(Cl)[C@H](C)C1>>C[C@@H]1CC(=O)[C@@](C)(Cl)[C@H](C)C1  62.7 ± 0.8  -6.3 ± 0.8
COC(C)C(=S)Br>>CO/C(C)=C(/S)Br  63.4 ± 0.5  4.8 ± 0.5
C=C(NC)C(C)(F)Br>>C/N=C(/C)C(C)(F)Br  63.4 ± 0.6  0.7 ± 0.6
O/C=C(/O)CO>>O=CC(O)CO  64.2 ± 0.2  -10.8 ± 0.3
CC(SN)C(N)=O>>C/C(SN)=C(/N)O  65.9 ± 0.5  20.6 ± 0.5
COC(=C=NN)CC=O>>COC(=C=NN)/C=C/O  66.9 ± 0.6  7.1 ± 0.6
CN=C=C(CN)C(C)=N>>C=C(N)C(=C=NC)CN  67.5 ± 0.6  6.0 ± 0.7
NC1=CCC=NS1>>[NH-]C1=CCC=N[SH+]1  68.7 ± 0.6  60.2 ± 0.6
C=NC(O)CC(=O)C=O>>C=NC(O)/C=C(/O)C=O  72.0 ± 0.6  6.6 ± 0.6
N=C(CO)CON>>NOC/C(N)=C\O  89.4 ± 0.5  6.2 ± 0.5